Easiest reactions found, calculated (electronic energies, gas phase; relative to separate molecules; products apart, ions in contact; closed-shell steps only; machine-learned potential)

C=CC(C)(O)OCC
  C=CC(C)=O.CCO   barrier 44 ± 1 kcal/mol; ΔE 9 ± 1 kcal/mol
  C/C=C(/C)O.CC=O   barrier 49 ± 1 kcal/mol; ΔE 6 ± 1 kcal/mol
  C=CC(=C)O.CCO   barrier 66 ± 1 kcal/mol; ΔE 19 ± 1 kcal/mol
  C=C.C=CC(C)(O)O   barrier 71 ± 1 kcal/mol; ΔE 17 ± 1 kcal/mol
  C=C.CCOC(C)=O   barrier 77 ± 1 kcal/mol; ΔE -2 ± 1 kcal/mol
  C.C=CC(=O)OCC   barrier 84 ± 1 kcal/mol; ΔE -6 ± 1 kcal/mol
  C=O.CC/C=C(/C)O   barrier 92 ± 1 kcal/mol; ΔE 15 ± 1 kcal/mol
  C[C@@H]1CCO[C@@]1(C)O   barrier 94 ± 1 kcal/mol; ΔE -21 ± 1 kcal/mol
CC1CCC=C=C1S
  CC1CCC=CC1=S   barrier 24 ± 1 kcal/mol; ΔE -46 ± 1 kcal/mol
  C#C/C(S)=C\C.C=C   barrier 49 ± 1 kcal/mol; ΔE 21 ± 1 kcal/mol
  C=CC.C=CC#CS   barrier 51 ± 1 kcal/mol; ΔE 21 ± 1 kcal/mol
  C[C@@]12CCC=C1[C@H]2S   barrier 57 ± 1 kcal/mol; ΔE 13 ± 1 kcal/mol
CN1[SiH2]C1N
  CN([SiH2-])C=[NH2+]   barrier 21 ± 1 kcal/mol; ΔE -4 ± 1 kcal/mol
  C=N[SiH2]CN   barrier 36 ± 1 kcal/mol; ΔE -22 ± 1 kcal/mol
  CN[SiH2]C=N   barrier 51 ± 1 kcal/mol; ΔE -26 ± 1 kcal/mol
ON1CCC1=C=S
  O/N=C1/CCC1=S   barrier 36 ± 2 kcal/mol; ΔE -24 ± 1 kcal/mol
  O=NCCC#CS   barrier 38 ± 1 kcal/mol; ΔE 6 ± 1 kcal/mol
  OC(=S)C1=NCC1   barrier 39 ± 2 kcal/mol; ΔE -58 ± 1 kcal/mol
CC1=C(CC=O)CO1
  C=C(CC=O)C(C)=O   barrier 28 ± 1 kcal/mol; ΔE -27 ± 1 kcal/mol
  C[C@@]12OC=C[C@@H]1CO2   barrier 58 ± 1 kcal/mol; ΔE -13 ± 1 kcal/mol
  CC1=C(/C=C/O)CO1   barrier 66 ± 1 kcal/mol; ΔE 4 ± 1 kcal/mol
  C=C1COC1=C.C=O   barrier 73 ± 1 kcal/mol; ΔE 29 ± 1 kcal/mol
  C=O.CC#CCC=O   barrier 79 ± 1 kcal/mol; ΔE 21 ± 1 kcal/mol
  C=C=C(CO)CC=O   barrier 82 ± 1 kcal/mol; ΔE 2 ± 1 kcal/mol
C1=C(C2CN2)S1.OC1=C(F)CN1
  OC1=NC[C@@]1(F)[C@@H]1S[C@H]1[C@@H]1CN1   barrier 8 ± 1 kcal/mol; ΔE -76 ± 1 kcal/mol
  OC12NCC1(F)[S+]1[CH-]C12C1CN1   barrier 18 ± 1 kcal/mol; ΔE -20 ± 1 kcal/mol
C[C@@]1(Br)C(N)=N[C@@]1(N)O
  C/C(Br)=C(N)\N=C(/N)O   barrier 31 ± 1 kcal/mol; ΔE -11 ± 1 kcal/mol
  C/C(Br)=C(N)/N=C(/N)O   barrier 32 ± 1 kcal/mol; ΔE -7 ± 1 kcal/mol
  CC(Br)(C(=N)N)C(N)=O   barrier 40 ± 1 kcal/mol; ΔE -23 ± 1 kcal/mol
  C=C1C(N)=NC1([NH3+])O.[Br-]   barrier 49 ± 1 kcal/mol; ΔE 15 ± 1 kcal/mol
  CC1(Br)C(=N)N=C1N.O   barrier 59 ± 1 kcal/mol; ΔE 15 ± 1 kcal/mol
  C[C@@]1(Br)C(=N)N[C@@]1(N)O   barrier 64 ± 1 kcal/mol; ΔE 2 ± 1 kcal/mol
C[C@@H]1CC[C@H](C)N[C@H]1C
  C=CCC[C@@H](C)[C@H](C)N   barrier 72 ± 1 kcal/mol; ΔE 19 ± 1 kcal/mol
  C.C[C@H]1C=N[C@@H](C)CC1   barrier 86 ± 2 kcal/mol; ΔE 15 ± 1 kcal/mol
  C.CC1=CNC(C)CC1   barrier 104 ± 2 kcal/mol; ΔE 14 ± 1 kcal/mol
  C/C=N/C(C)CCCC   barrier 107 ± 1 kcal/mol; ΔE 13 ± 1 kcal/mol
  C/C=N/[C@@H](C)[C@H](C)CC   barrier 108 ± 1 kcal/mol; ΔE 13 ± 1 kcal/mol
  C/C=N\[C@@H](C)[C@H](C)CC   barrier 109 ± 1 kcal/mol; ΔE 16 ± 1 kcal/mol